Lowest calculated barriers found (gas phase, electronic energies; reactants and products apart; closed-shell steps only)

CC(/C=N/C(C)P)=C(O)O

| product | barrier (kcal/mol) | reaction energy (kcal/mol) |
|---|---|---|
| C/C(=C/NC(C)P)C(=O)O | 1 ± 1 | -14 ± 1 |

* * *

C[C@@H]1CB[C@@H]1F.FC1CNSC1

| product | barrier (kcal/mol) | reaction energy (kcal/mol) |
|---|---|---|
| CC(CF)C[BH-]1C2C(F)CN[S+]12 | 30 ± 1 | -38 ± 1 |

* * *

C=C(Br)C(N)F.CPN1CC1N

| product | barrier (kcal/mol) | reaction energy (kcal/mol) |
|---|---|---|
| CPN1C[C@@]1(N)C[C@@H](Br)[C@H](N)F | 88 ± 1 | -30 ± 1 |

* * *

C=C=C=NCCl

| product | barrier (kcal/mol) | reaction energy (kcal/mol) |
|---|---|---|
| C=N[C]C(=C)Cl | 39 ± 1 | 5 ± 1 |
| C=C=C(Cl)N=C | 45 ± 1 | -6 ± 1 |
| C=C[C]/N=C\Cl | 54 ± 1 | 8 ± 1 |
| CC#C/N=C\Cl | 70 ± 1 | -11 ± 1 |
| C=C=C/N=C/Cl | 70 ± 1 | -8 ± 1 |

* * *

C[Si@@]12C[C@@H]1[C@H](S)C2=O

| product | barrier (kcal/mol) | reaction energy (kcal/mol) |
|---|---|---|
| C[Si](=C=O)C/C=C\S | 24 ± 1 | 2 ± 1 |
| C[Si@@]12C[C@@H]1[C@@H]1S[C@@]12O | 39 ± 1 | 19 ± 1 |
| C[Si@H]1C=C[C@H](S)C1=O | 43 ± 2 | -24 ± 1 |

* * *

FC(=S)[C@@H]1CN2C[C@@H]2S1

| product | barrier (kcal/mol) | reaction energy (kcal/mol) |
|---|---|---|
| C=NC/C=[S+]\C=C(\F)[S-] | 43 ± 1 | 24 ± 1 |
| CC1=NCC(C(F)=S)S1 | 54 ± 2 | -30 ± 1 |
| F/C(S)=C1/CN2CC2S1 | 56 ± 1 | 4 ± 1 |
| F.S=C=C1CN2CC2S1 | 65 ± 1 | 16 ± 1 |

* * *

C[C@@](N)(F)[C@@H](N)O

| product | barrier (kcal/mol) | reaction energy (kcal/mol) |
|---|---|---|
| CC(N)(F)C=O.N | 43 ± 1 | 17 ± 1 |
| CC(=N)C(N)O.F | 44 ± 1 | 16 ± 1 |
| C/C(N)=C(\N)O.F | 50 ± 1 | 19 ± 1 |
| CC(N)(F)C=N.O | 61 ± 1 | 18 ± 1 |
| C=C(F)C(N)O.N | 79 ± 1 | 31 ± 1 |
| CC(N)(F)C(N)=O.[H][H] | 85 ± 1 | 14 ± 1 |

* * *

C=CCC1(Br)CCS1

| product | barrier (kcal/mol) | reaction energy (kcal/mol) |
|---|---|---|
| Br.C=CCC1=CCS1 | 33 ± 1 | 22 ± 1 |
| Br.C=C/C=C1\CCS1 | 34 ± 1 | 15 ± 1 |
| C=C/C=C(\Br)CCS | 54 ± 2 | -2 ± 1 |
| C=C.C=CCC(=S)Br | 63 ± 2 | 27 ± 1 |
| BrC1=CCS1.C=CC | 64 ± 1 | 29 ± 1 |
| C=CCCCC(=S)Br | 68 ± 2 | 0 ± 1 |